Lowest calculated barriers found (gas phase, no zero-point energy; products apart; closed-shell steps only)

CC(C)(C)/C(F)=C/O

| product | barrier (eV) | reaction energy (eV) |
|---|---|---|
| CC(C)(C)C=C=O.F | 2.70 ± 0.02 | 0.22 ± 0.02 |

---

NC(=C(F)F)[C@@H]1CN[C@@]1(F)Cl

| product | barrier (eV) | reaction energy (eV) |
|---|---|---|
| Cl.NC(=C(F)F)C1CN=C1F | 1.45 ± 0.03 | 0.73 ± 0.03 |
| F.NC(=C(F)F)C1CN=C1Cl | 1.77 ± 0.03 | 0.64 ± 0.03 |
| N=C(F)C(CCl)C(N)=C(F)F | 2.99 ± 0.03 | -0.57 ± 0.03 |

---

C=C(S)C(=S)[C@@H]1C[C@H]1C

| product | barrier (eV) | reaction energy (eV) |
|---|---|---|
| C[C@@H]1C[C@H]1/C(S)=C1\CS1 | 1.58 ± 0.09 | 0.51 ± 0.03 |
| C[C@@H]1C[C@H]1[C@]1(S)CC1=S | 1.62 ± 0.03 | 1.00 ± 0.03 |
| CC(=S)C(=S)[C@@H]1C[C@H]1C | 2.43 ± 0.03 | -0.13 ± 0.03 |
| CC(=S)/C(S)=C1/CC1C | 2.53 ± 0.03 | 0.34 ± 0.03 |

---

CC[C@@]1(C)SCC[C@@H]1CO

| product | barrier (eV) | reaction energy (eV) |
|---|---|---|
| C=C(CC)C(CO)CCS | 2.83 ± 0.03 | 0.94 ± 0.03 |
| C/C=C(\C)C(CO)CCS | 2.92 ± 0.03 | 0.77 ± 0.03 |
| C=C1CCSC1(C)CC.O | 3.12 ± 0.03 | 0.43 ± 0.03 |
| CC/C(C)=C(\CO)CCS | 3.19 ± 0.09 | 0.79 ± 0.03 |
| CC[C@H](C)[C@@H](CO)CC=S | 3.20 ± 0.09 | 0.86 ± 0.03 |
| C=C[C@H](CO)[C@](C)(S)CC | 3.47 ± 0.09 | 0.95 ± 0.03 |
| CC1(C)CSCCC1CO | 3.90 ± 0.03 | 0.01 ± 0.03 |